Calculated relative energies of isomers, kJ/mol (electronic energies, gas phase; best shapes found; from a machine-learned potential)

C[SiH](N)C(=O)CN  0
C[Si@H](N)[C@@]1(O)CN1  69 ± 2
C/[Si](N)=C(\O)CN  124 ± 2

C/N=C(/SC)SS  0
CNCC(=S)SS  13 ± 2
CSC(=[NH2+])CS[S-]  20 ± 2
CSC1(SS)CN1  60 ± 2
CS(=S)C1(S)CN1  106 ± 2

C=CC1=C/C(=C(\F)Cl)C1  0
C=CC1=C/C(=C(/F)Cl)C1  1 ± 3
C=CC(=C)C=C=C(F)Cl  52 ± 3
C=C/C(=C/C#CF)CCl  88 ± 3

N/C(CBr)=C1/C=NC1  0
N=C(CBr)C1C=NC1  10 ± 2
N=C(CBr)C1=CNC1  17 ± 2
N/C(=C/Br)C1=CNC1  33 ± 2
C=NC=C=C(N)CBr  48 ± 2
NC(CBr)C1=CN=C1  170 ± 2

CP(C)C/C=[NH+]/C(C)(C)C  0
C=[NH+]C(P(C)C)C(C)(C)C  74 ± 3
CP(C)C1C[NH+]1C(C)(C)C  75 ± 3
CP(C)[CH+]CNC(C)(C)C  122 ± 3

CCC1=NC=C(C)N([SiH3])N1C  0
C=NC(=C/C)/N=C\C(C)N[SiH3]  11 ± 3
C/C=C1\N=CC(C)N([SiH3])N1C  48 ± 3
C/C=C1\[N-]C=C(C)N([SiH3])[NH+]1C  175 ± 3
C/C=C1\[N-]CC(C)[N+](=[SiH2])N1C  228 ± 9

C=CC(=C)N=N  0
C=CC1=NNC1  11 ± 2
C/C=C1/CN=N1  18 ± 2
C=C=C1CNN1  122 ± 2
C=CC1[CH-][NH+]=N1  142 ± 2
C1=C2CNN2C1  199 ± 2

CC1(N)CCNC1=S  0
CC1(N)CCN=C1S  53 ± 2
CC(N)(C=S)CC=N  136 ± 2
C[C@]12CCN[C@@]1(S)N2  138 ± 2

C[Si]1(Cl)BC=CS1  0
C[Si](=S)B/C=C/Cl  205 ± 2
C[Si]1=[S+]C(Cl)C=[BH-]1  212 ± 2

CCC1CCCNO1  0
CC/C=C/CCNO  53 ± 2
C/C=C/CCCNO  58 ± 2
CCC1CCC[NH+]1[O-]  61 ± 2
CC/C=C/CC[NH2+][O-]  128 ± 2